Easiest reactions found, calculated (gas phase, electronic energies; reactants and products apart; closed-shell steps only)

C/C(O)=N\C(=O)NS
  CC(=O)NC(=O)NS   barrier 1.35 ± 0.02 eV   ΔE -0.37 ± 0.02 eV
  C=C(O)/N=C(\O)NS   barrier 1.42 ± 0.02 eV   ΔE 0.98 ± 0.02 eV
  C/C(O)=N\C(O)=N/S   barrier 1.96 ± 0.02 eV   ΔE 0.51 ± 0.02 eV
  C/C(O)=[NH+]\C([O-])=N\S   barrier 2.00 ± 0.02 eV   ΔE 1.17 ± 0.02 eV

CC1=C(N(C)N)C1C
  C.C=C1C=C1N(C)N   barrier 3.69 ± 0.03 eV   ΔE 1.00 ± 0.02 eV

CCC(F)C=O.NOC(O)F
  CC[C@H](F)[C@H](O)O[C@@H](F)ON   barrier 1.71 ± 0.03 eV   ΔE -0.45 ± 0.03 eV
  CC[C@H](F)C(=O)O[C@@H](O)F.N   barrier 2.94 ± 0.09 eV   ΔE -2.35 ± 0.03 eV

C[C@@H](CO)C(O)=C=N[C@H](C)O
  CC=O.C[C@@H](CO)[C@@H](O)C#N   barrier 1.08 ± 0.03 eV   ΔE -0.56 ± 0.03 eV
  C/C=C(O)/C=N/C(C)O.C=O   barrier 1.60 ± 0.03 eV   ΔE -0.07 ± 0.03 eV
  C=CO.C[C@@H](CO)[C@@H](O)C#N   barrier 1.72 ± 0.04 eV   ΔE -0.16 ± 0.03 eV
  CC(CO)C(O)=C=N.CC=O   barrier 2.24 ± 0.03 eV   ΔE 0.71 ± 0.03 eV
  C[C@@H](CO)C(=O)/C=N/[C@H](C)O   barrier 2.28 ± 0.03 eV   ΔE -0.97 ± 0.03 eV
  C[C@H]1CO[C@]1(O)/C=N/[C@H](C)O   barrier 2.32 ± 0.03 eV   ΔE -0.54 ± 0.03 eV

C#CC1=NC1(F)F
  [C-]#[N+]C(F)(F)C#C   barrier 2.47 ± 0.02 eV   ΔE -0.28 ± 0.02 eV
  C#C[C]N=C(F)F   barrier 2.47 ± 0.02 eV   ΔE 1.03 ± 0.02 eV
  C#CC1(F)N=C1F   barrier 2.80 ± 0.05 eV   ΔE 0.44 ± 0.02 eV
  C#CC1=C(F)N1F   barrier 3.52 ± 0.02 eV   ΔE 3.07 ± 0.02 eV
  FC=C=C1N=C1F   barrier 3.61 ± 0.02 eV   ΔE 0.91 ± 0.02 eV

OC(O)=C(S)C1NP1
  NP/C=C(/S)C(=O)O   barrier 0.71 ± 0.02 eV   ΔE -1.14 ± 0.02 eV
  O=C(O)/C(S)=C/NP   barrier 1.45 ± 0.02 eV   ΔE -1.12 ± 0.02 eV
  O.O=C=C(S)C1NP1   barrier 2.47 ± 0.02 eV   ΔE 0.95 ± 0.02 eV